Computed reactions and their energies (electronic energies, gas phase; products apart; closed-shell steps only; from a machine-learned potential)

# C=C(S)SNOC(C)C
1. C=C([S-])[S+]=N.CC(C)O; ΔE = +18.4 ± 2.1 kcal/mol
2. C=C([S-])[SH+]NOC(C)C; ΔE = +31.6 ± 0.6 kcal/mol
3. CC(=S)SNOC(C)C; ΔE = -11.3 ± 0.6 kcal/mol
4. CC(C)OCC(=[SH+])S[NH-]; ΔE = -11.8 ± 0.6 kcal/mol
5. C=C(S)SNO.C=CC; ΔE = +22.3 ± 0.6 kcal/mol
6. CC(C)CC(=S)S.N=O; ΔE = +10.1 ± 0.6 kcal/mol

* * *

# C/C=C(/PC)C(C=S)NCS
1. C/C=C(/PC)C(C=S)[NH2+]C[S-]; ΔE = +17.8 ± 0.8 kcal/mol
2. C=NC(C=S)/C(=C\C)PC.S; ΔE = +17.5 ± 0.8 kcal/mol
3. CC/C(=C/C=S)PC.N=CS; ΔE = +6.0 ± 0.8 kcal/mol
4. CP[C@H]1C(NCS)=CS[C@@H]1C; ΔE = -24.9 ± 0.8 kcal/mol
5. CC[C@]1(PC)SCN[C@H]1C=S; ΔE = -17.8 ± 0.8 kcal/mol

* * *

# CCC(C)/C(C=O)=C/N
1. CCC(C)/C(C=N)=C/O; ΔE = +4.5 ± 0.6 kcal/mol
2. CC[C@H](C)[C@H](C=N)C=O; ΔE = +10.8 ± 0.6 kcal/mol
3. CC[C@H](C)[C@@H](C=N)C=O; ΔE = +10.2 ± 0.6 kcal/mol

* * *

# O=CC(/C=C/B(O)O)CCO
1. O=C[C@H]1CCO[C@@H]1CB(O)O; ΔE = -13.8 ± 0.8 kcal/mol
2. C=CC(C=O)CCO.O=BO; ΔE = +28.5 ± 0.8 kcal/mol
3. C#CB(O)O.O/C=C\CCO; ΔE = +35.9 ± 0.8 kcal/mol
4. C=CC(C=O)/C=C/B(O)O.O; ΔE = +14.8 ± 0.8 kcal/mol
5. O/C=C(/C=C/B(O)O)CCO; ΔE = +2.3 ± 0.8 kcal/mol
6. O=C[C@H](CCO)C[C@@H]1OB1O; ΔE = +31.7 ± 0.8 kcal/mol
7. C=CB(O)O.O=C=CCCO; ΔE = +23.8 ± 0.8 kcal/mol
8. C=O.CC(C=O)/C=C/B(O)O; ΔE = +19.8 ± 0.8 kcal/mol

* * *

# CC(=O)OC(C=O)/C=C/CC(=O)O
1. CC(=O)OC(/C=C/C=O)CC(=O)O; ΔE = -5.5 ± 0.5 kcal/mol
2. C/C=C/C(C=O)OC(C)=O.O=C=O; ΔE = -6.3 ± 0.5 kcal/mol
3. CC(=O)O[C@H](C=O)[C@@H]1C=C[C@H](O)O1; ΔE = +16.4 ± 0.5 kcal/mol

* * *

# O=CC(O)/C=C/Cc1ccccc1
1. O=C/C=C/Cc1ccccc1.[C-]#[O+].[H][H]; ΔE = +23.8 ± 0.5 kcal/mol
2. O[C@H]1C(/C=C\c2ccccc2)[C@@H]1O; ΔE = +19.0 ± 0.5 kcal/mol
3. C=CCc1ccccc1.O=CC=O; ΔE = +22.8 ± 0.5 kcal/mol
4. C=O.O=C/C=C/Cc1ccccc1; ΔE = +18.6 ± 0.5 kcal/mol